Isomers, calculated energies in eV (gas phase, electronic energies; best shapes found; machine-learned potential, ±0.02 eV)

isomer,energy
CC1CPOCN1O,0.00
C[C@H]1CP[C@H](O)N1O,0.32
CC(CP)N(O)C=O,0.32

isomer,energy
NCC1CN(C=O)CO1,0.00
COC(CN)CN=C=O,0.26
NC/C=C\N(C=O)CO,0.33
[NH3+]C[C-]1CN(C=O)CO1,2.97

isomer,energy
N=C1CC=CSSC1,0.00
C=CCSSCC#N,0.13
C=CCC1=NSSC1,0.32
C=CCSC(S)C#N,0.66
C=C=NC1CSSC1,0.70
CC1CSSC=C=N1,0.83

isomer,energy
NC(=O)CSSCC(=O)O,0.00
N=C(O)CSSCC(=O)O,0.57
NC1=CSSCC(O)(O)O1,1.26